[R]CC(=O)O ([1,3] hydrogen shift): calculated barriers against R (electronic energies, gas phase; closed-shell steps only; lowest routes found)

R = dihydroxyboryl: O=C(O)CB(O)O → OB(O)C=C(O)O

barrier, reaction energy (kcal/mol)
R = formyl, 64.3 ± 0.3, 4.0 ± 0.3
R = cyano, 66.3 ± 0.4, 14.7 ± 0.4
R = dihydroxyboryl, 67.4 ± 0.5, 15.8 ± 0.5
R = silyl, 67.5 ± 0.3, 21.6 ± 0.3
R = methoxycarbonyl, 67.9 ± 0.3, 7.8 ± 0.3
R = ethynyl, 68.3 ± 0.2, 15.8 ± 0.2
R = trimethylsilyl, 68.7 ± 0.6, 24.4 ± 0.6
R = vinyl, 69.8 ± 0.3, 20.5 ± 0.2
R = dimethylphosphino, 70.0 ± 0.5, 19.1 ± 0.5
R = 2-thienyl, 70.2 ± 0.6, 19.8 ± 0.6
R = mercapto, 70.5 ± 0.3, 18.7 ± 0.3
R = 4-methylphenyl, 70.8 ± 0.5, 21.6 ± 0.4
R = methylthio, 71.2 ± 0.4, 19.2 ± 0.4
R = chloro, 71.6 ± 0.3, 25.2 ± 0.3
R = 4-pyridyl, 72.2 ± 0.7, 20.6 ± 0.7
R = propynyl, 72.8 ± 0.3, 16.5 ± 0.3
R = difluoromethyl, 72.8 ± 0.5, 24.1 ± 0.5
R = oxiranyl, 73.6 ± 0.3, 19.3 ± 0.3
R = cyclopropyl, 73.9 ± 0.3, 24.0 ± 0.3
R = 2-furyl, 74.1 ± 0.4, 18.3 ± 0.4
R = methoxymethyl, 74.3 ± 0.3, 21.9 ± 0.3
R = allyl, 75.0 ± 0.3, 24.8 ± 0.3
R = methoxy, 75.2 ± 0.2, 24.4 ± 0.2
R = 2-oxopropyl, 75.4 ± 0.3, 24.6 ± 0.3
R = methyl, 75.5 ± 0.2, 26.7 ± 0.2
R = dimethylamino, 75.9 ± 0.5, 22.1 ± 0.5
R = 2-hydroxyethyl, 76.1 ± 0.3, 22.6 ± 0.3
R = hydroxymethyl, 76.3 ± 0.2, 24.1 ± 0.2
R = hydroxy, 77.5 ± 0.2, 26.8 ± 0.2